Calculated start, saddle point and product (gas phase, electronic energies; from a machine-learned potential, ±0.6 kcal/mol)

CB1CONC1(C)C → C[BH-]1CO[N+]1=C(C)C

Reactant (Å):
C -1.260 -0.149 1.744
B -0.085 0.286 0.823
C 1.042 1.337 1.096
O 1.729 1.506 -0.158
N 1.610 0.276 -0.890
C 0.230 -0.218 -0.639
C -0.704 0.517 -1.606
C 0.189 -1.717 -0.887
H -1.411 -1.230 1.738
H -1.188 0.196 2.773
H -2.178 0.277 1.322
H 1.738 0.946 1.855
H 0.716 2.320 1.437
H 2.248 -0.363 -0.412
H -0.428 0.263 -2.630
H -0.609 1.597 -1.495
H -1.744 0.235 -1.439
H 0.534 -1.942 -1.897
H -0.828 -2.091 -0.783
H 0.821 -2.262 -0.182

Transition state (Å), 56.8 kcal/mol above it:
C -0.581 -0.860 1.811
B 0.327 0.075 0.897
C 0.802 1.624 0.871
O 1.735 1.393 -0.235
N 1.506 0.040 -0.545
C 0.131 -0.141 -0.759
C -0.649 0.889 -1.538
C -0.153 -1.569 -1.156
H -0.453 -1.920 1.597
H -0.339 -0.711 2.864
H -1.636 -0.618 1.666
H 1.403 1.992 1.701
H 0.053 2.377 0.616
H 1.530 -0.398 0.997
H -0.559 0.679 -2.606
H -0.306 1.904 -1.367
H -1.703 0.824 -1.271
H 0.018 -1.710 -2.224
H -1.191 -1.819 -0.938
H 0.486 -2.263 -0.613

Product (Å), at -3.9 kcal/mol:
C -0.593 -0.787 2.146
B 0.640 -0.058 1.432
C 0.721 1.571 1.554
O 0.324 1.712 0.124
N 0.280 0.355 -0.109
C 0.003 -0.096 -1.270
C -0.294 0.818 -2.409
C -0.032 -1.577 -1.438
H -0.757 -1.806 1.790
H -0.403 -0.863 3.220
H -1.531 -0.238 2.025
H 1.689 2.052 1.678
H -0.029 2.083 2.155
H 1.684 -0.662 1.443
H 0.054 0.377 -3.340
H 0.169 1.789 -2.260
H -1.373 0.964 -2.490
H 0.693 -1.877 -2.194
H -1.018 -1.887 -1.785
H 0.195 -2.081 -0.504

Bond lengths, start to saddle to product (Å; atoms in order): B2–C6 1.58, 1.68, 2.78; N5–H14 1.02, 1.60, 2.33; B2–N5 2.41, 1.86, 1.64; B2–H14 2.72, 1.30, 1.21